Addition, calculated barrier and reaction energy (gas phase, no zero-point energy; relative to separate molecules; closed-shell steps only; machine-learned potential, ±0.8 kcal/mol)

barrier, reaction energy in kcal/mol
BC[SiH2]C=O.CO/C(N)=C\N>>BC[SiH2][C@@H](O)[C@H](N)C(=N)OC  2.9  -36.0
BrC1=NN1.S=C(Cl)C1=CC1>>S=C(Cl)C1(N2N=C2Br)CC1  11.1  -45.5
NC#CC(=O)S.S=C1SN=C1S>>[NH2+]=C=C(C(=O)S)N1SC([S-])=C1S  15.6  -3.6
CC(Cl)C1=CNO1.O=C=C1C2=NC12>>C[C@@H](Cl)C1=CN(/C(O)=C2/C3=N[C@H]32)O1  20.7  -20.9
C=Cc1cc(=O)so1.OC/C(O)=C/S>>C[C@@H](c1cc(=O)so1)[C@](O)(C=S)CO  22.9  -19.7
NC=C=O.OP1CCCN1>>N/C=C(\O)OP1CCCN1  30.0  -18.9
NC=C=O.OP1CCCN1>>NCC(=O)OP1CCCN1  32.2  -41.0
C#CC(=S)CO.NCC(O)[SiH3]>>NCC(O)[SiH2]C=C=C(S)CO  33.5  -32.9
CNN/C=N/O.O=C(Cl)SC=S>>CNN(/C=N/O)C(O)(Cl)SC=S  41.6  -2.1
O=C(Br)SNO.SC1CC=CO1>>O=C(Br)SNO[C@@H]1CO[C@@H](S)C1  57.4  -16.3